Easiest computed reactions found for CC(=O)OC(=O)CC1CC1, by partner (gas phase, no zero-point energy; reactants and products apart; ±0.8 kcal/mol)

- hydrogen chloride → CC(=O)Cl.O=C(O)CC1CC1 (barrier 11 kcal/mol, reaction energy -3 kcal/mol)
- hydrogen fluoride → CC(=O)O.O=C(F)CC1CC1 (barrier 12 kcal/mol, reaction energy -7 kcal/mol)
- phosphaethene → C=C(OPC)OC(=O)CC1CC1 (barrier 28 kcal/mol, reaction energy -14 kcal/mol)
- hydroxylamine → CC(O)(NO)OC(=O)CC1CC1 (barrier 31 kcal/mol, reaction energy -12 kcal/mol)
- water → CC(O)(O)OC(=O)CC1CC1 (barrier 35 kcal/mol, reaction energy -11 kcal/mol)
- methanethiol → CSC(C)(O)OC(=O)CC1CC1 (barrier 40 kcal/mol, reaction energy -8 kcal/mol)
- cyclopentadiene → CC(=O)O/C(=C\C1CC1)OC1CC=CC1 (barrier 44 kcal/mol, reaction energy 6 kcal/mol)
- boron trifluoride → CC(=O)/[O+]=C1/CC(C[B-](F)(F)F)CO1 (barrier 48 kcal/mol, reaction energy 27 kcal/mol)